Ring opening, calculated (gas phase, electronic energies; machine-learned potential)

reaction energy, barrier in kJ/mol
CC1=C[C@@](C)(S)[C@H]1C → C/C=C(C)\C=C(/C)S: -30 ± 2, 153 ± 2
CCC(=O)/N=N/C1C=C[C]S1 → CCC(=O)/N=N/C=C/C=C=S: -114 ± 3, 48 ± 3
CO[C@@H]1C=C(CO)[C@@]1(C)N → CO/C=C/C(CO)=C(\C)N: -55 ± 3, 100 ± 3
ON1C/C1=C/S → C=C(C=[SH+])[N-]O: +67 ± 9, 111 ± 9
NC1(O)NC(OC=O)=C1S → N=C(OC=O)/C(S)=C(\N)O: -135 ± 3, 56 ± 3
CC1=CC(C)(CF)C1 → C=C(C)/C=C(/C)CF: -23 ± 2, 151 ± 2
CN1[C@@H](Br)[C@@]12O/C2=N\O → C[N+]1=C(/C([O-])=N/O)C1Br: -42 ± 3, 38 ± 3
NC(=O)C1=COC1N → N/C=C(/C=O)C(N)=O: -162 ± 2, 21 ± 2
NC1=C2CCCC1O2 → NC1=CCCCC1=O: -295 ± 2, 104 ± 2
O=CC12CN1CC=C2S → C=[N+]1CC=C(S)/C1=C\[O-]: +21 ± 3, 138 ± 3